Isomers by computed energy, kcal/mol (gas phase, electronic energies; best shapes found; machine-learned potential, ±0.7 kcal/mol)

CO[C@@H]1CC[C@@]1(Cl)C=C=O < COC1CCC(Cl)=C1[C]O < CO[C@@H]1CC[C@@]1(Cl)C#CO
0.0, 27.9, 31.2